Calculated start, saddle point and product (electronic energies, gas phase; from a machine-learned potential, ±0.6 kcal/mol)

CC(=O)C[C@@H]1[C@@H]2C[C@H]12 → C=C[C@@H]1C[C@@H]1C(C)=O

18
reactant, positions in Å
C 1.228 0.626 -1.553
C -0.204 0.877 -1.890
C 0.217 -0.475 -1.410
C 1.066 -0.076 -0.244
C 0.508 0.602 0.997
C -0.131 -0.434 1.894
C -1.553 -0.812 1.574
O 0.488 -0.951 2.799
H 2.082 0.639 -2.205
H -0.439 0.957 -2.943
H -0.808 1.513 -1.253
H 0.204 -1.407 -1.945
H 1.860 -0.779 -0.012
H 1.320 1.080 1.542
H -0.227 1.358 0.717
H -1.855 -1.673 2.161
H -2.205 0.033 1.798
H -1.650 -1.021 0.508

18
transition state, 54.0 kcal/mol above the reactant
C 1.168 0.376 -1.401
C -0.283 0.332 -1.659
C 0.132 -0.737 -0.687
C 1.530 0.440 -0.059
C 0.618 0.852 1.037
C -0.177 -0.525 1.003
C -1.689 -0.347 1.129
O 0.357 -1.476 1.665
H 1.862 -0.025 -2.124
H -0.553 0.039 -2.663
H -0.903 1.108 -1.231
H 0.371 -1.742 -1.011
H 2.495 0.023 0.201
H 1.117 0.973 1.991
H 0.027 1.731 0.782
H -2.167 -1.299 0.901
H -1.903 -0.099 2.169
H -2.100 0.435 0.489

18
product, -17.4 kcal/mol relative to the reactant
C 0.922 0.074 -0.977
C -0.486 0.085 -1.463
C 0.033 -1.152 -0.771
C 1.393 0.922 0.143
C 0.861 2.093 0.490
C -0.424 -1.581 0.581
C -1.316 -0.675 1.391
O -0.101 -2.675 0.996
H 1.680 -0.104 -1.729
H -0.669 0.022 -2.525
H -1.193 0.688 -0.914
H 0.297 -1.998 -1.390
H 2.257 0.552 0.685
H 1.267 2.670 1.308
H 0.008 2.502 -0.036
H -2.288 -0.599 0.903
H -1.440 -1.099 2.383
H -0.901 0.329 1.460

Changing bonds at start, saddle and product (Å; atoms numbered as listed): C3–C4 1.50, 1.93, 2.64; C5–C6 1.51, 1.59, 3.89; C3–C6 3.32, 1.73, 1.49


N=CNC(N)OCCN → N=C[N-]C([NH3+])OCCN ([1,3] hydrogen shift)

21
reactant, positions in Å
N -1.892 1.692 1.208
C -0.801 2.219 1.616
N 0.409 1.937 1.047
C 0.538 0.832 0.140
N 1.852 0.922 -0.449
O 0.442 -0.393 0.827
C -0.517 -1.306 0.330
C 0.068 -2.257 -0.695
N 0.457 -1.541 -1.912
H -2.669 2.083 1.727
H -0.736 2.955 2.417
H 1.233 2.126 1.594
H -0.290 0.896 -0.569
H 1.928 0.158 -1.111
H 1.926 1.789 -0.967
H -0.871 -1.878 1.187
H -1.374 -0.763 -0.080
H -0.661 -3.057 -0.874
H 0.962 -2.711 -0.270
H 0.917 -2.170 -2.558
H -0.370 -1.199 -2.388

21
transition state, 45.5 kcal/mol above the reactant
N -1.648 1.711 2.427
C -0.429 2.116 2.298
N 0.361 1.775 1.256
C -0.174 0.958 0.236
N 0.953 1.249 -0.743
O -0.153 -0.397 0.558
C -0.783 -1.257 -0.375
C 0.223 -2.285 -0.847
N 1.259 -1.656 -1.680
H -2.044 2.103 3.274
H 0.063 2.772 3.018
H 1.332 1.841 0.273
H -1.152 1.249 -0.159
H 1.368 0.382 -1.097
H 0.682 1.864 -1.500
H -1.626 -1.747 0.116
H -1.173 -0.690 -1.227
H -0.301 -3.094 -1.364
H 0.700 -2.709 0.035
H 2.116 -2.187 -1.630
H 0.975 -1.671 -2.652

21
product, +30.4 kcal/mol relative to the reactant
N -2.011 1.627 1.281
C -0.939 2.265 1.660
N 0.317 1.950 1.283
C 0.302 0.898 0.396
N 1.672 0.914 -0.279
O 0.248 -0.399 0.964
C -0.596 -1.318 0.299
C 0.149 -2.145 -0.732
N 0.684 -1.300 -1.816
H -2.827 2.090 1.667
H -0.990 3.129 2.325
H 2.344 0.773 0.469
H -0.445 0.967 -0.409
H 1.683 0.147 -0.974
H 1.825 1.831 -0.682
H -0.995 -1.983 1.064
H -1.442 -0.783 -0.142
H -0.523 -2.924 -1.105
H 0.992 -2.634 -0.246
H 1.190 -1.876 -2.477
H -0.088 -0.897 -2.333

Changing bonds at start, saddle and product (Å; atoms numbered as listed): N3–H12 1.01, 1.38, 2.48; N5–H12 2.45, 1.24, 1.02


CN(C)C12CCN1/C2=C\F → C[N+](C)=C1CC[N-]/C1=C\F (ring opening)

21
reactant, positions in Å
C -1.779 -0.870 -0.846
N -0.982 -0.773 0.365
C -0.432 -2.065 0.751
C 0.046 0.193 0.276
C 0.793 0.691 1.504
C 0.629 2.113 0.932
N -0.202 1.632 -0.239
C 0.642 0.723 -0.933
C 1.274 0.606 -2.081
F 1.371 1.638 -2.939
H -1.212 -1.294 -1.685
H -2.128 0.122 -1.124
H -2.639 -1.506 -0.647
H -1.252 -2.757 0.931
H 0.140 -1.963 1.671
H 0.220 -2.490 -0.025
H 1.801 0.308 1.643
H 0.206 0.538 2.405
H 1.534 2.625 0.615
H 0.027 2.769 1.552
H 1.759 -0.290 -2.432

21
transition state, 2.7 kcal/mol above the reactant
C -1.408 -1.213 -1.104
N -0.799 -0.847 0.157
C -0.635 -1.947 1.085
C 0.130 0.170 0.153
C 0.893 0.612 1.388
C 0.703 2.090 1.026
N -0.217 1.869 -0.136
C 0.488 0.982 -0.970
C 0.933 0.935 -2.214
F 0.914 2.021 -3.009
H -0.731 -1.786 -1.748
H -1.723 -0.319 -1.633
H -2.287 -1.822 -0.898
H -1.611 -2.364 1.328
H -0.171 -1.606 2.005
H -0.014 -2.748 0.665
H 1.905 0.217 1.466
H 0.346 0.378 2.297
H 1.607 2.628 0.739
H 0.179 2.649 1.795
H 1.317 0.051 -2.697

21
product, -8.8 kcal/mol relative to the reactant
C -0.974 -1.538 -1.219
N -0.317 -1.039 -0.021
C -0.203 -2.016 1.055
C 0.135 0.191 0.103
C 0.642 0.728 1.405
C 0.568 2.244 1.142
N 0.629 2.413 -0.293
C 0.242 1.263 -0.862
C -0.006 1.065 -2.228
F 0.215 2.115 -3.043
H -0.245 -1.951 -1.917
H -1.509 -0.722 -1.697
H -1.665 -2.323 -0.922
H -1.180 -2.194 1.505
H 0.490 -1.672 1.811
H 0.166 -2.951 0.637
H 1.684 0.419 1.529
H 0.070 0.384 2.265
H 1.380 2.780 1.633
H -0.373 2.632 1.556
H 0.069 0.121 -2.743

Changing bonds at start, saddle and product (Å; atoms numbered as listed): C4–N7 1.55, 1.76, 2.31